Isomers, calculated energies in eV (gas phase, electronic energies; best shapes found; from a machine-learned potential, ±0.02 eV)

C[C@H]1OB[C@@H](O)C1(C)C < CC(C)=C(C)OBCO < CC1=[O+][BH2-]C(O)C1(C)C < C=C1[OH+][BH2-]C(O)C1(C)C < CC1(C)[C@H]2[BH2-][OH+][C@]1(C)O2
0.00, 0.74, 1.12, 2.12, 2.27

---

CC1=NC2CP2O1 < C=C/P=N/C(C)=O < C=C/P=N\C(C)=O < CC(=O)N1C2CP21 < CC(=O)/N=C1/CP1 < C/C(O)=N/C1C=P1
0.00, 0.72, 0.75, 1.38, 1.45, 1.77

---

C#C[C@H]1N[C@@H](Cl)CS1 < ClC1CSC=C=CN1 < C=C=CNC(Cl)C=S
0.00, 0.27, 0.51

---

O=CC1CC=C2C=CC=C21 < O=CC1C=CC2=C1CC=C2 < O=CC1=CC=C2CC=CC12 < O=C[C@H]1C=CC2=CC=C[C@@H]21 < O=C[C@H]1C=C[C@@H]2C=CC=C21
0.00, 0.12, 0.13, 0.28, 0.46

---

CC[SiH2]N=C(C)C < C=CCN[SiH2]CC < CC[SiH2]N1CC1C < CCC/N=[SiH]/CC < CC[SiH2][NH+]1[CH-]C1C
0.00, 0.43, 0.75, 1.15, 2.96

---

CCC(C)(C)N(C)C=O < CNC(C)(C)C(C)C=O < C[C@H]1[C@H](O)N(C)C1(C)C
0.00, 0.65, 0.81

---

C[C@H]1P[C@]1(C)CN < C[C@H]1P[C@@]1(C)CN < C/C(=C/CP)CN < C=CC(C)(P)CN < C[C@H]1NC[C@]1(C)P
0.00, 0.02, 0.22, 0.28, 0.51

---

CC(N)C(=O)Cl < CO/C(Cl)=C/N < COC(Cl)[C]N
0.00, 1.28, 2.52

---

CC[C@@H]1S[C@H](S)[C@@]1(C)CCBr < CCCSC(C)(C=S)CCBr < CC[C@H](S)[C@@](C)(C=S)CCBr
0.00, 0.18, 0.29

---

Cl[C@H]1O[C@@H](Br)C=C1Br < ClC1OCC(Br)=C1Br < ClC1(Br)C=C(Br)CO1 < ClC1(Br)COC=C1Br < C=C(Br)C(Cl)(Br)C=O < Cl[C@]1(Br)[C@@H]2OC[C@@]21Br
0.00, 0.13, 0.15, 0.28, 0.50, 1.87